Calculated reaction energies (gas phase, electronic energies; products apart; ±0.5 kcal/mol)

reactant: C/C=C\[P:1](=O)([OH:2])[OH:3]
product: C/C=C\[P:1](=O)=[O:2].[OH2:3]
bonds: broken P1–O3, O2–H4; formed O3–H4
reaction energy: +40.3 kcal/mol

reactant: OP(O)(/C=C\[CH3:1])=[O:2]
product: OP(O)(=CC=[CH2:1])[OH:2]
bonds: broken C1–H3; formed O2–H3
reaction energy: +38.0 kcal/mol

reactant: C/C=[CH:1]\P(O)(O)=[O:2]
product: CC=[C:1]=P(O)(O)[OH:2]
bonds: broken C1–H3; formed O2–H3
reaction energy: +51.8 kcal/mol

reactant: COC(=[CH:1]C)[O:2][CH3:3]
product: COC([CH:1](C)[CH3:3])=[O:2]
bonds: broken O2–C3; formed C1–C3
reaction energy: -39.5 kcal/mol

reactant: CC=[C:1]([O:2]C)[O:3][CH3:4]
product: CC=[C:1]=[O:3].C[O:2][CH3:4]
bonds: broken C1–O2, O3–C4; formed O2–C4
reaction energy: +13.3 kcal/mol